Addition, calculated (gas phase, electronic energies; relative to separate molecules; closed-shell steps only; ±0.8 kcal/mol)

barrier, reaction energy in kcal/mol
C=C1CP1C.C=CCCCC>>CCC/C=C/CC1(C)CP1C  32.4  -34.8
CC1=NCC1.SCO/C=N\S>>CC1CCN1S/N=C\OCS  49.9  -11.8
C=C=C1SB1S.OC1=COC1F>>C=C[C@]1([C@@H]2O[C@H](F)C2=O)SB1S  19.4  -60.2
CCC(C)=N.O=C1C/C1=C/O>>CC[C@H](C)N[C@@]1(C=O)CC1=O  74.0  -23.7
C[SiH](O)PO.S=C1BSC1>>C[Si@H](O)POS[C@@H]1BSC1  43.5  -3.8
C=CO[SiH3].CC1C=C(S)C1>>C[C@H]1CC(=S)[C@H]1[C@@H](C)O[SiH3]  24.8  -31.4
ClC1CC=CN1.N#CC(=O)CP>>N#C[C@](O)(CP)[C@@H]1C=N[C@@H](Cl)C1  30.6  -15.9
C/C(Br)=C1/NP1.C/C=C/C(=O)O>>C=C[C@H](C(=O)O)[C@](C)(Br)[C@H]1NP1  38.0  -24.0
CCCC(=O)Cl.NCO/C=C/S>>CCC[C@](O)(Cl)[C@H](C=S)OCN  24.0  -5.0
C=C1C(C)P1C.CSC1=CCN1>>CS[C@]1(C[C@H]2[C@H](C)P2C)C=CN1  32.0  -32.7